Computed reactions, easiest found (electronic energies, gas phase; reactants and products apart; from a machine-learned potential)

**CC1=CCC1.[SiH4]**

| product | barrier (kcal/mol) | reaction energy (kcal/mol) |
|---|---|---|
| C[C@H]1CC[C@@H]1[SiH3] | 47.5 ± 0.5 | -31.1 ± 0.4 |
| CC1([SiH3])CCC1 | 51.5 ± 0.5 | -29.9 ± 0.4 |
| CC1=C([SiH3])CC1.[H][H] | 73.8 ± 0.4 | 2.4 ± 0.4 |
| CC1=CC([SiH3])C1.[H][H] | 78.2 ± 0.5 | 5.2 ± 0.4 |
| CC1=CCC1[SiH3].[H][H] | 78.5 ± 0.4 | 4.8 ± 0.4 |


**OC1=CCC1.[SiH4]**

| product | barrier (kcal/mol) | reaction energy (kcal/mol) |
|---|---|---|
| [H][H].[SiH3]OC1=CCC1 | 41.8 ± 0.4 | -16.5 ± 0.4 |
| O[C@H]1CC[C@@H]1[SiH3] | 55.0 ± 0.4 | -28.8 ± 0.4 |
| OC1=CC([SiH3])C1.[H][H] | 79.7 ± 0.5 | 5.8 ± 0.4 |


**C=CCC1=CCC1.[SiH4]**

| product | barrier (kcal/mol) | reaction energy (kcal/mol) |
|---|---|---|
| C=CC[C@H]1CC[C@@H]1[SiH3] | 47.8 ± 0.6 | -31.8 ± 0.6 |
| C=CCC1([SiH3])CCC1 | 51.3 ± 0.6 | -30.3 ± 0.6 |


**C=CO.OB(O)C1=CCC1**

| product | barrier (kcal/mol) | reaction energy (kcal/mol) |
|---|---|---|
| O=CC[C@H]1CC[C@@H]1B(O)O | 23.7 ± 0.7 | -30.9 ± 0.7 |
| O=CCC1(B(O)O)CCC1 | 27.1 ± 0.7 | -30.5 ± 0.7 |
| OCCC1CC=C1B(O)O | 36.3 ± 2.1 | -20.5 ± 0.7 |
| OCCC1(B(O)O)C=CC1 | 41.4 ± 0.7 | -16.6 ± 0.7 |
| C=CO[C@H]1CC[C@@H]1B(O)O | 46.6 ± 0.7 | -19.8 ± 0.7 |
| OCCOB(O)C1=CCC1 | 63.8 ± 0.7 | -11.7 ± 0.7 |